Calculated start, saddle point and product (electronic energies, gas phase; from a machine-learned potential, ±0.9 kcal/mol)

FC(F)(F)c1ccc(C2CN2)cc1 → C=[NH+][CH-]c1ccc(C(F)(F)F)cc1 (ring opening)

Start (Å)
C 3.01 0.02 1.16
N 3.05 0.96 0.03
C 1.88 0.95 0.92
C 0.60 0.47 0.36
C -0.58 0.65 1.07
C -1.79 0.17 0.58
C -1.82 -0.49 -0.65
C -3.10 -1.04 -1.18
F -3.24 -0.78 -2.49
F -3.16 -2.37 -1.06
F -4.17 -0.54 -0.56
C -0.64 -0.67 -1.37
C 0.56 -0.19 -0.87
H 2.89 -1.02 0.87
H 3.66 0.20 2.01
H 3.64 1.75 0.25
H 1.79 1.77 1.63
H -0.56 1.17 2.02
H -2.70 0.32 1.13
H -0.67 -1.18 -2.32
H 1.48 -0.31 -1.43

Saddle point (Å), 40 kcal/mol above the start
C 3.61 0.01 1.30
N 2.95 0.76 0.37
C 1.73 0.87 1.03
C 0.51 0.41 0.43
C -0.72 0.58 1.10
C -1.91 0.19 0.51
C -1.90 -0.39 -0.75
C -3.17 -0.86 -1.38
F -3.22 -0.57 -2.69
F -3.31 -2.20 -1.29
F -4.25 -0.32 -0.82
C -0.70 -0.57 -1.43
C 0.50 -0.19 -0.84
H 3.26 -1.00 1.45
H 4.48 0.37 1.84
H 3.38 1.51 -0.15
H 1.71 1.29 2.03
H -0.72 1.03 2.08
H -2.84 0.33 1.04
H -0.69 -1.03 -2.41
H 1.44 -0.35 -1.35

Product (Å), 16 kcal/mol from the start
C 3.99 0.29 1.60
N 2.81 0.20 0.97
C 1.56 0.28 1.43
C 0.42 0.13 0.59
C -0.87 0.23 1.16
C -2.01 0.09 0.39
C -1.91 -0.17 -0.97
C -3.14 -0.39 -1.79
F -2.99 0.02 -3.06
F -3.48 -1.69 -1.85
F -4.20 0.26 -1.29
C -0.66 -0.28 -1.56
C 0.49 -0.13 -0.80
H 4.00 0.45 2.66
H 4.88 0.20 1.01
H 2.88 0.04 -0.03
H 1.44 0.45 2.49
H -0.96 0.44 2.21
H -2.98 0.18 0.85
H -0.57 -0.48 -2.62
H 1.44 -0.23 -1.30

Bond lengths, start to saddle to product (Å; atoms in order): C1–C3 1.49, 2.09, 2.43